Lowest calculated barriers found (electronic energies, gas phase; products apart; closed-shell steps only)

{
  "reactant": "C=C1SCNNS1",
  "reactions_kcal_mol": [
    {
      "product": "CC(=S)SCN=N",
      "barrier": 37.8,
      "reaction_energy": -4.7,
      "error": 0.5
    },
    {
      "product": "C=NNSC(=C)S",
      "barrier": 45.0,
      "reaction_energy": 10.1,
      "error": 0.5
    },
    {
      "product": "C=NNSC(C)=S",
      "barrier": 47.2,
      "reaction_energy": -1.2,
      "error": 0.5
    },
    {
      "product": "C=NN[SH+]C(=C)[S-]",
      "barrier": 66.3,
      "reaction_energy": 42.9,
      "error": 0.5
    }
  ]
}

* * *

{
  "reactant": "COc1ccc(-c2ccno2)cc1",
  "reactions_kcal_mol": [
    {
      "product": "COc1ccc(C(=O)C=C=N)cc1",
      "barrier": 60.5,
      "reaction_energy": -2.7,
      "error": 0.9
    }
  ]
}

* * *

{
  "reactant": "S=C=C=C1NCO1",
  "reactions_kcal_mol": [
    {
      "product": "C=N.O=C=C=C=S",
      "barrier": 32.4,
      "reaction_energy": -9.7,
      "error": 0.5,
      "type": "retro-[2+2] cycloaddition"
    },
    {
      "product": "C=O.N=C=C=C=S",
      "barrier": 42.4,
      "reaction_energy": 6.7,
      "error": 0.6,
      "type": "retro-[2+2] cycloaddition"
    }
  ]
}

* * *

{
  "reactant": "CC#Cc1cc(C2CC2)on1",
  "reactions_kcal_mol": [
    {
      "product": "C=CCc1cc(C#CC)no1",
      "barrier": 62.8,
      "reaction_energy": -5.2,
      "error": 2.1
    },
    {
      "product": "C=C=C=C1C=C(C2CC2)ON1",
      "barrier": 70.4,
      "reaction_energy": 36.0,
      "error": 0.8,
      "type": "[1,5] hydrogen shift"
    },
    {
      "product": "C=C(C)c1cc(C#CC)no1",
      "barrier": 72.1,
      "reaction_energy": -10.5,
      "error": 2.2
    },
    {
      "product": "C=C/C=C1\\CC(C#CC)=NO1",
      "barrier": 78.4,
      "reaction_energy": 8.8,
      "error": 0.8
    }
  ]
}